Computed reactions and barriers (gas phase, electronic energies; relative to separate molecules; machine-learned potential, ±1 kcal/mol)

N#C[C:2](N1SC1=O)=[O:3].OC1(O)CC[NH:1]1>>N#C[C:2](N1SC1=O)([N:1]1CCC1(O)O)[OH:3]
broken N1–H4; formed N1–C2, H4–O3
reaction energy -17.8 kcal/mol, Ea = 26.4 kcal/mol

N#C[C:2](N1SC1=O)=[O:3].OC1([OH:1])CCN1>>N#C[C@@:2](N1SC1=O)([O:1][C@@]1(O)CCN1)[OH:3]
broken O1–H4; formed O1–C2, H4–O3
reaction energy -8.6 kcal/mol, Ea = 38.6 kcal/mol